Easiest reactions found, calculated (gas phase, electronic energies; products apart; closed-shell steps only)

reactant: CCC(C)C(S)=C=O
product: CC[C@H](C)[C@@H]1SC1=O
reaction energy: -3.6 ± 0.6 kcal/mol
barrier: 42.2 ± 0.6 kcal/mol

reactant: CCC(C)C(S)=C=O
product: CC[C@H](C)[C@H]1SC1=O
reaction energy: -4.1 ± 0.6 kcal/mol
barrier: 43.0 ± 0.6 kcal/mol

reactant: CCC(C)C(S)=C=O
product: C[C@H]1[C@H](C)C1(S)C=O
reaction energy: 3.1 ± 0.6 kcal/mol
barrier: 53.4 ± 0.6 kcal/mol

reactant: CCC(C)C(S)=C=O
product: CCC(C)C([S-])=C=[OH+]
reaction energy: 46.0 ± 0.6 kcal/mol
barrier: 57.3 ± 2.1 kcal/mol

reactant: CCC(C)C(S)=C=O
product: CCC(C)C(=S)C=O
reaction energy: -2.7 ± 0.6 kcal/mol
barrier: 58.4 ± 2.1 kcal/mol


reactant: CC[Si](C=O)(CN)OC
product: CC[Si](N)(CC=O)OC
reaction energy: -42.1 ± 0.6 kcal/mol
barrier: 70.0 ± 2.2 kcal/mol

reactant: CC[Si](C=O)(CN)OC
product: C=O.CC[Si]1(OC)CN1
reaction energy: 24.0 ± 0.7 kcal/mol
barrier: 76.6 ± 0.6 kcal/mol

reactant: CC[Si](C=O)(CN)OC
product: C=O.CC[SiH](C=O)CN
reaction energy: 49.2 ± 0.6 kcal/mol
barrier: 78.7 ± 0.6 kcal/mol

reactant: CC[Si](C=O)(CN)OC
product: CC[Si](=C=O)OC.CN
reaction energy: 38.0 ± 0.6 kcal/mol
barrier: 79.5 ± 2.1 kcal/mol


reactant: C=C=C(CC)CC
product: C=C.CC#CCC
reaction energy: 24.9 ± 0.3 kcal/mol
barrier: 57.2 ± 0.3 kcal/mol

reactant: C=C=C(CC)CC
product: C=C(C)C(=C)CC
reaction energy: -14.1 ± 0.3 kcal/mol
barrier: 92.5 ± 0.3 kcal/mol

reactant: C=C=C(CC)CC
product: CCC1=CCCC1
reaction energy: -27.6 ± 0.3 kcal/mol
barrier: 105.0 ± 0.3 kcal/mol


reactant: CN=C=C1CS1
product: C=NC#CCS
reaction energy: 2.3 ± 0.4 kcal/mol
barrier: 56.6 ± 0.4 kcal/mol

reactant: CN=C=C1CS1
product: CN[C]C1=CS1
reaction energy: 41.1 ± 0.4 kcal/mol
barrier: 81.5 ± 0.4 kcal/mol


reactant: O=CN1CC(O)=C(Cl)C1
product: O=CN1CC(=O)C(Cl)C1
reaction energy: -6.0 ± 0.6 kcal/mol
barrier: 74.1 ± 0.6 kcal/mol

reactant: O=CN1CC(O)=C(Cl)C1
product: C=O.OC1=C(Cl)C=NC1
reaction energy: 33.2 ± 0.6 kcal/mol
barrier: 76.7 ± 0.6 kcal/mol

reactant: O=CN1CC(O)=C(Cl)C1
product: CN(C=O)CC(Cl)=C=O
reaction energy: 18.4 ± 0.6 kcal/mol
barrier: 93.0 ± 0.6 kcal/mol


reactant: CO[C@H](C)[C@H]1[BH2-][NH2+]1
product: [BH3-]/[NH+]=C/C(C)OC
reaction energy: 5.5 ± 0.5 kcal/mol
barrier: 51.1 ± 0.5 kcal/mol

reactant: CO[C@H](C)[C@H]1[BH2-][NH2+]1
product: C=CC1[BH2-][NH2+]1.CO
reaction energy: 20.1 ± 0.5 kcal/mol
barrier: 65.1 ± 0.5 kcal/mol

reactant: CO[C@H](C)[C@H]1[BH2-][NH2+]1
product: COCCC1[BH2-][NH2+]1
reaction energy: 2.3 ± 0.5 kcal/mol
barrier: 142.5 ± 0.6 kcal/mol